Hydrogen transfer between molecules, calculated barrier (gas phase, no zero-point energy; relative to separate molecules)

(barrier; kcal/mol)
S=C1CC=NO1.[BH-]1=C=CC[N+]#C1 → B1C#[N+]CC=C1.[S-]c1ccno1: 6.4 ± 0.8
N=C1C=NC=N1.OC1CNSC1 → N=C1C=NC[N-]1.OC1C=[S+]NC1: 52.9 ± 2.2
C1=CNCC1.O=C=C1NCN1 → C1=C[N-]CC1.O=CC1=[NH+]CN1: 26.4 ± 2.1
C/C=C(\S)OC.OCN=C=C=S → C/C=C(\[S-])OC.OC[N+]#CC=S: 19.4 ± 2.2